[1,3] hydrogen shift, calculated (electronic energies, gas phase; closed-shell steps only; machine-learned potential, ±0.6 kcal/mol)

(barrier, reaction energy; kcal/mol)
CC/C(=N\CC=N)C(C)(C)F>>CC/C(=N\C=C\N)C(C)(C)F  84  -4
CCN(CSC)C(O)NN>>CC[NH+](CSC)C(O)[N-]N  59  51
C=C(CO)C(N=O)OCC>>C=C(CO)/C(=N\O)OCC  62  -24
O=C(F)C1CCPC1=O>>O=C(F)C1=C(O)PCC1  65  1
C=C1SC1C(C)=O>>C=C1S/C1=C(\C)O  66  18
CCC(=O)ON/C=N/C>>CCC(=O)O/N=C/NC  45  -6
C=N[C@](O)(S)/C(C)=C/[C@H](C)Br>>C=[NH+][C@](O)([S-])/C(C)=C/[C@H](C)Br  29  16
C/C(N)=C/[SiH2]N>>CC(=N)C[SiH2]N  60  1
C[Si](C)(N)OCBr>>[CH2-][Si](C)([NH3+])OCBr  70  54
[BH3-]/[O+]=C/CS>>[BH3-][OH+]/C=C/S  71  13
CS/C(S)=N\Cl>>CSC(=S)NCl  27  -6
C/C(CN)=N/C(N)(F)C#N>>C=C(CN)NC(N)(F)C#N  70  3
CC(=S)O/C(CCN)=N/O>>CC(=S)OC(CCN)N=O  82  11
COC(=C=NN)C#N>>CO/C(C#N)=C\N=N  52  -11
OC1CC(=S)N=C1Br>>OC1C=C(S)N=C1Br  65  8
CC(=S)O/C(CCN)=N/O>>C=C(S)O/C(CCN)=N/O  63  11
CN=C=CNC=O>>C/N=C\C=N\C=O  73  0
CC1(C)BCC(=O)C=C1CCl>>CC1(C)BC=C(O)C=C1CCl  56  -3
CCC(O)=C(N)N>>CC/C(O)=C(/[NH-])[NH3+]  56  48
C/C(C=O)=C\O>>CC(C=O)C=O  67  2
CCOC(=N)CC(C)(C)[SiH3]>>CCO/C(N)=C/C(C)(C)[SiH3]  74  16
CC/C=C(\OC)C(C)=O>>C=C(O)/C(=C/CC)OC  67  11
CC(=C=O)C(=O)CCN>>CC(=C=O)/C(O)=C/CN  73  13
C/C(NS)=C(/S)N([SiH3])C(F)=S>>C/C(NS)=C(/[S-])[NH+]([SiH3])C(F)=S  50  47
CCC(C)/C(=C/O)C(C)(C)S>>CC/C(C)=C(\CO)C(C)(C)S  76  7